Loss of methanol, calculated barrier and reaction energy (electronic energies, gas phase; products apart; closed-shell steps only)

barrier, reaction energy in kJ/mol
- CON(C)/C(=C\O)C(C)=S → C/N=C(\C=O)C(C)=S.CO: 88 ± 3, -69 ± 3
- C/C=C/C(=C/NC)COC → C=C(/C=C/C)/C=N/C.CO: 164 ± 3, 47 ± 3
- COC(C)(N)C=S → CC(=N)C=S.CO: 223 ± 2, 54 ± 2
- CNC(C=N)OC → C/N=C\C=N.CO: 231 ± 2, 67 ± 2
- CON(C)C(C)(N)NC#N → C=NC(C)(N)NC#N.CO: 241 ± 3, -62 ± 3
- CO[C@H]1C[C@@H](OC)O1 → CO.COC1C=CO1: 303 ± 1, 137 ± 1